Isomers, calculated energies in kJ/mol (gas phase, no zero-point energy; best shapes found; ±3 kJ/mol)

isomer,energy
CC[C@H](S)[C@](C)(N)C#N,0
CC[C@@H]1SC(=N)[C@@]1(C)N,10
CC[C@@H]1S[C@]1(N)CC=N,49
CC[C@H](S)[C@@]1(N)CC1=N,159
CC[C@H]([S-])[C@@]1(N)CC1=[NH2+],289

isomer,energy
C=C(C)C(=C)/C(C)=C/Cl,0
CC1=C(/C(C)=C/Cl)CC1,14
CC1=CC/C1=C(/C)CCl,25
C=C1CC/C1=C(\C)CCl,27
C/C(CCl)=C1/[C@H]2C[C@@]12C,127

isomer,energy
C=C/C=C(\N)C(C)C,0
C=CCC(=N)C(C)C,8
CC(C)C(=N)C1CC1,23
CC(C)C(N)=C1CC1,86

isomer,energy
CC(=O)c1ccnc(B(O)O)n1,0
OB(O)c1nccc(C2CO2)n1,115
OB(O)C1=NC=C/C(=C2/CO2)N1,235